Isomers by computed energy, kcal/mol (electronic energies, gas phase; best shapes found; machine-learned potential, ±0.6 kcal/mol)

C=C=C(F)N=C(C)C < CC(C)=NC#CCF < C=C(C)NC#CCF < CC(C)N=C=C=CF
0.0, 0.2, 6.5, 7.9

CC1OC(=S)CS1 < C[C@H]1O[C@@]2(CS2)S1 < C[C@H]1O[C@H](C=S)S1
0.0, 27.9, 30.4

CO/C=C(/C)C1SC1=S < CO/C=C(/C)C(=S)C=S < CO/C=C(/C)C(S)=C=S < [CH2-][O+]1CC(C)=C(S)C1=S
0.0, 1.2, 6.3, 64.0

NCCN(N)C1CNC1=O < NCCN(N)C(=C=O)CN < NCCN1NC(O)=C1CN
0.0, 23.2, 30.3

C[C@H]1S[C@@H](S)C1=S < C=CC(S)=C(S)S < C=CC(=S)C(S)S < C=C[C@]1(S)S[C@H]1S < SC(S)C1=CCS1 < C/C=C1/SC1(S)S < C=C=C(S)C(S)S
0.0, 4.6, 7.2, 8.6, 9.7, 14.1, 24.2

O=C1C=C(Br)OCN1 < OC1=CC(Br)OC=N1 < OC1=NCOC(Br)=C1 < C=N/C(O)=C\C(=O)Br < O[C@]12C[C@@]1(Br)OC=N2
0.0, 5.7, 7.7, 12.2, 28.2

O=C1CCC2O[SiH2]CC=C2C1 < C=CC1=C(O[SiH3])CCC(=O)C1 < C/C=C1/CC(=O)CCC12O[SiH2]2 < C=C=C1C[C@]2(O)CC[C@]12O[SiH3]
0.0, 22.7, 39.1, 79.2

CC[C@H](C)[C@@H]1NPCO1 < CCC1(C)CNPCO1 < CC/C(C)=C\NPCO
0.0, 1.1, 11.1

CCC1=NOC1(F)/C=N/C < CC/C(=N/O)C(F)=C=NC < CC/C(N=O)=C(F)/C=N/C < CN/C=C(/F)C1(N=O)CC1
0.0, 5.0, 5.3, 19.9

C=C(/C=N\O)N1CNP1 < C/C(=C\N=O)N1CNP1 < CC(=C=NO)N1CNP1 < CC1=N\CNPO\N=C\1 < C=[NH+]P/N=C(C)\C=N\[O-]
0.0, 5.8, 13.6, 19.0, 20.7